Calculated reactions (gas phase, no zero-point energy; relative to separate molecules; products in contact; closed-shell steps only; from a machine-learned potential, ±3 kJ/mol)

C[N:3]=[N+]=[N-:4].ClC/[CH:2]=[CH:1]/C1CO1>>C[N:3]1N=[N:4][C@@H:2](CCl)[C@@H:1]1[C@@H]1CO1
formed C1–N3, C2–N4
barrier 79 kJ/mol, reaction energy -122 kJ/mol

C(=[CH:1]\C1CO1)/[CH2:2][Cl:3].CN=[N+]=[N-:4]>>CN=[N+]=[N:4][C@H:1](C=[CH2:2])[C@@H]1CO1.[Cl-:3]
broken C2–Cl3; formed C1–N4
barrier 193 kJ/mol, reaction energy 131 kJ/mol

ClC/[CH:2]=[CH:1]/C1CO1.[N+](=[N:4][CH3:3])=[N-:5]>>ClC[C@@H:2]([C@H:1]([C@@H]1CO1)[CH3:3])[N:5]=[N+]=[N-:4]
broken C3–N4; formed C1–C3, C2–N5
barrier 309 kJ/mol, reaction energy -111 kJ/mol


CO[OH:3].[SiH3]/[CH:1]=[CH:2]/CCl>>CO[O:3][CH:2](CCl)[CH2:1][SiH3]
broken O3–H4; formed C1–H4, C2–O3
barrier 172 kJ/mol, reaction energy -89 kJ/mol

CO[OH:3].[SiH3]/[CH:1]=[CH:2]/CCl>>CO[O:3][CH:1]([SiH3])[CH2:2]CCl
broken O3–H4; formed C1–O3, C2–H4
barrier 192 kJ/mol, reaction energy -69 kJ/mol